Loss of hydrogen, calculated (electronic energies, gas phase; products apart; closed-shell steps only; ±0.5 kcal/mol)

barrier, reaction energy in kcal/mol
C/C(N)=C(\O)S → CC(=N)C(O)=S.[H][H]: 55.2, 15.9
N/N=C(/CCl)O[SiH3] → ClCC1=NN[SiH2]O1.[H][H]: 41.5, -2.2
CC(C)=C(C)C(=O)[SiH3] → CC1=C(C)C(=O)[SiH2]C1.[H][H]: 72.1, 3.7
NC(/C=C/F)CO → NC(C=O)/C=C/F.[H][H]: 91.8, 27.4
C/C(N)=C(\O)S → C=C(N)C(=O)S.[H][H]: 61.9, 17.1
C/C=N/C(C)=C(/C)CC → CC1=NC(C)C(C)=C1C.[H][H]: 92.5, 4.9